Computed reactions, easiest found (gas phase, no zero-point energy; products apart; ±0.5 kcal/mol)

CNC(=S)C(C)N
1. C/N=C(/S)C(C)N; Ea = 43.0 kcal/mol, reaction energy 18.5 kcal/mol
2. CN[C@]1(S)N[C@H]1C; Ea = 64.5 kcal/mol, reaction energy 34.6 kcal/mol
3. CSC(=N)C(C)N; Ea = 71.3 kcal/mol, reaction energy 8.4 kcal/mol
4. C/N=C(\S)C(C)N; Ea = 76.2 kcal/mol, reaction energy 14.1 kcal/mol
5. C=CC(=S)NC.N; Ea = 84.1 kcal/mol, reaction energy 19.8 kcal/mol

---

CCCOC1=CCCC1=O
1. C=CC.O=C1CCCC1=O; Ea = 53.3 kcal/mol, reaction energy 17.2 kcal/mol
2. CCCOC1=CCC=C1O; Ea = 76.1 kcal/mol, reaction energy 10.3 kcal/mol
3. CCCO/C=C/CC=C=O; Ea = 81.5 kcal/mol, reaction energy 28.7 kcal/mol
4. CCCOC1=C(O)CC=C1; Ea = 99.3 kcal/mol, reaction energy 16.8 kcal/mol
5. C/C=C\C(=C=O)OCCC; Ea = 102.5 kcal/mol, reaction energy 35.9 kcal/mol

---

N=C=C1C=CCO1
1. C=C/C=C(\[O-])C#[NH+]; Ea = 39.7 kcal/mol, reaction energy 19.9 kcal/mol
2. C1=CC2(C=N2)OC1; Ea = 58.5 kcal/mol, reaction energy 8.2 kcal/mol
3. N=Cc1ccco1; Ea = 60.5 kcal/mol, reaction energy -33.8 kcal/mol
4. N#CC1=CCCO1; Ea = 76.2 kcal/mol, reaction energy -29.1 kcal/mol

---

OC[C@H]1[C@H](P)P1F
1. OCC(C=P)PF; Ea = 34.5 kcal/mol, reaction energy 7.0 kcal/mol
2. C=CC(P)P(O)F; Ea = 52.4 kcal/mol, reaction energy -26.4 kcal/mol
3. O/C=C\C(P)PF; Ea = 52.5 kcal/mol, reaction energy 2.4 kcal/mol
4. C=C1C(P)P1F.O; Ea = 71.6 kcal/mol, reaction energy 20.9 kcal/mol
5. F.OCC1P=C1P; Ea = 72.7 kcal/mol, reaction energy 42.7 kcal/mol